Calculated reaction energies (gas phase, no zero-point energy; products apart, ions in contact)

From C=C(OC)N(C)SNC

| product | reaction energy (kcal/mol) |
|---|---|
| C/N=C(\C)OC.CN=S | 18.1 ± 2.1 |
| C=C([N-]C)OC.C[NH+]=S | 34.0 ± 2.1 |
| C=C(NC)OC.CN=S | 30.5 ± 0.6 |
| C#CN(C)SNC.CO | 41.5 ± 0.6 |